Calculated reactions, lowest barriers found (gas phase, no zero-point energy; reactants and products apart; closed-shell steps only)

# N=CC(=O)/N=C\Br

| product | reaction energy (eV) | barrier (eV) |
|---|---|---|
| Br.[C-]#[N+]C(=O)C=N | 1.12 ± 0.02 | 1.82 ± 0.02 |
| C#N.N=CBr.[C-]#[O+] | 0.51 ± 0.02 | 2.79 ± 0.03 |

# CN(C)CSC(=O)CCC#N

| product | reaction energy (eV) | barrier (eV) |
|---|---|---|
| CN(C)CS.N#CCC=C=O | 1.70 ± 0.03 | 2.92 ± 0.03 |
| CN(C)C=S.N#CCCC=O | 0.73 ± 0.03 | 3.57 ± 0.09 |
| CN(C)CSC(=O)C1CC1=N | 1.63 ± 0.03 | 4.28 ± 0.03 |

# B/C(O)=C/C=C.C#CC(=O)F

| product | reaction energy (eV) | barrier (eV) |
|---|---|---|
| C=C/C=C(\O)B/C=C/C(=O)F | -2.44 ± 0.03 | 0.18 ± 0.03 |
| BC(=O)[C@H](C=C)[C@](O)(F)C#C | -0.24 ± 0.03 | 1.33 ± 0.03 |
| B/C(=C/C=C)OC=C=C(O)F | 0.30 ± 0.03 | 1.63 ± 0.03 |